Substituent effects on [R]C(O)CC(C)=O, calculated (electronic energies, gas phase; closed-shell steps only; lowest routes found; ±1.7 kJ/mol)

R = tert-butyl: CC(=O)CC(O)C(C)(C)C → C/C(O)=C/C(O)C(C)(C)C

R,barrier relative to R = H / kJ/mol,reaction energy / kJ/mol
tert-butyl,-7,40
methyl,-3,41
fluoromethyl,-1,28
H,0,41
propargyl,3,37
cyanomethyl,11,44
trifluoromethyl,12,38
chloromethyl,13,46
mercapto,14,36
hydroxymethyl,14,42
carboxy,25,53
(R = H: 238 kJ/mol)